Substituent effects on [R]C(C)=O with methanethiol (addition), computed (electronic energies, gas phase; relative to separate molecules; lowest routes found; ±0.02 eV)

R = fluoromethyl: CC(=O)CF.CS → CSC(C)(O)CF

barrier, eV
CC(=O)C1CCC1.CS → CSC(C)(O)C1CCC1: 1.49
CC(=O)C(N)=O.CS → CSC(C)(O)C(N)=O: 1.50
CC=O.CS → CSC(C)O: 1.52
CC(=O)CF.CS → CSC(C)(O)CF: 1.53
CCC(C)=O.CS → CCC(C)(O)SC: 1.57
CC(=O)C(C)=O.CS → CSC(C)(O)C(C)=O: 1.57
CC(=O)Br.CS → CSC(C)(O)Br: 1.69
CC(=O)CCO.CS → CSC(C)(O)CCO: 1.78